Calculated reaction path (gas phase, no zero-point energy; ±0.6 kcal/mol)

C/N=C/SC1COC1 → C1=COC1.CNC=S

Start (Å)
C -0.86 -2.42 -1.55
N -0.60 -1.28 -0.69
C -0.56 -1.51 0.56
S -0.27 -0.27 1.75
C -0.13 1.15 0.66
C 1.11 1.27 -0.23
O 1.42 2.57 0.34
C 0.39 2.42 1.34
H -1.76 -2.23 -2.13
H -0.03 -2.54 -2.25
H -0.99 -3.36 -1.00
H -0.70 -2.50 1.00
H -1.07 1.27 0.12
H 1.89 0.54 -0.01
H 0.93 1.32 -1.30
H 0.82 2.25 2.33
H -0.28 3.27 1.36

Saddle point (Å), 51.6 kcal/mol above the start
C 0.35 -2.08 -1.51
N 0.40 -1.32 -0.27
C -0.48 -1.58 0.67
S -0.59 -0.56 2.00
C -0.75 1.30 0.82
C -0.04 1.24 -0.41
O 1.07 2.01 0.04
C 0.36 2.22 1.29
H 0.27 -1.39 -2.35
H 1.26 -2.65 -1.63
H -0.51 -2.75 -1.54
H -1.23 -2.36 0.51
H -1.80 1.43 0.98
H 0.44 -0.15 -0.42
H -0.42 1.40 -1.41
H 0.94 1.94 2.16
H 0.03 3.26 1.35

Product (Å), 10.8 kcal/mol from the start
C 1.15 -2.15 -1.03
N 0.54 -1.46 0.08
C 0.32 -2.01 1.26
S -0.37 -1.27 2.57
C -1.58 2.65 -0.00
C -1.11 1.96 -1.04
O 0.00 1.39 -0.43
C -0.43 2.11 0.80
H 0.49 -2.16 -1.89
H 2.09 -1.67 -1.32
H 1.36 -3.18 -0.74
H 0.64 -3.05 1.32
H -2.41 3.30 0.18
H 0.28 -0.48 -0.05
H -1.34 1.76 -2.08
H -0.65 1.39 1.58
H 0.34 2.81 1.10

Changing bonds at start, saddle and product (Å; atoms numbered as listed): S4–C5 1.79, 2.20, 4.85; C6–H14 1.09, 1.47, 2.98; N2–H14 3.15, 1.18, 1.02